Isomers, calculated energies in eV (gas phase, electronic energies; best shapes found; ±0.03 eV)

CN1CC(F)(Br)C1=O  0.00
CN1COC(F)=C1Br  1.11
CN1CO/C1=C(\F)Br  1.86
C=[N+](C)/C([O-])=C(/F)Br  2.02
C[N+]1=CO[C-]1C(F)Br  2.59

C=C(C)C[C@]1(O)C[C@@H](O)CN1  0.00
C=C(C)CC(=O)CC(O)CN  0.11
C=C(C)C[C@]1(O)C[C@H](O)CN1  0.13
C=C(C)C/C(O)=C/C(O)CN  0.42